Computed reactions and their energies (gas phase, no zero-point energy; reactants and products apart)

Start: NC1CCCN1

| product | reaction energy (kcal/mol) | kind |
|---|---|---|
| N=CCCCN | 9.2 ± 0.4 |  |
| C1=NCCC1.N | 7.9 ± 0.4 | loss of ammonia |
| C1=CNCC1.N | 14.4 ± 0.4 | loss of ammonia |
| NC1C[CH-]C[NH2+]1 | 67.6 ± 0.4 | hydrogen shift |
| CCCNC=N | 0.2 ± 0.4 |  |
| N/C=C/CCN | 9.9 ± 0.4 |  |
| CCC/N=C\N | 3.2 ± 0.4 |  |

Start: CC1O/C(=N/C#N)N1S

| product | reaction energy (kcal/mol) | kind |
|---|---|---|
| C/C=N\S.N#CN=C=O | 2.6 ± 0.6 | retro-[2+2] cycloaddition |
| C/C=N/S.N#CN=C=O | 2.2 ± 0.6 | retro-[2+2] cycloaddition |

Start: CC/C(=C/N)N(N)PC

| product | reaction energy (kcal/mol) | kind |
|---|---|---|
| CC/C(=C/N)N([NH3+])[P-]C | 41.5 ± 0.7 | [1,3] hydrogen shift |

Start: C=C1[C@H]2C(=S)[C@@H]12.CNC(C)(F)F

| product | reaction energy (kcal/mol) | kind |
|---|---|---|
| CN(C(C)(F)F)[C@@]1(C)[C@H]2C(=S)[C@H]21 | -24.5 ± 0.9 | addition |
| CN(C[C@@H]1[C@@H]2C(=S)[C@H]12)C(C)(F)F | -20.5 ± 0.8 | addition |